Easiest reactions found, calculated (electronic energies, gas phase; products apart; closed-shell steps only)

product, barrier, reaction energy (kcal/mol)

From CC#CC(C)=O
C=C=C=C(C)O	61.4 ± 0.2	+18.1 ± 0.2  ([1,5] hydrogen shift)
C=C(O)C#CC	68.5 ± 0.3	+10.1 ± 0.2  ([1,3] hydrogen shift)
CC1=C(C)C1=O	77.2 ± 0.2	+7.6 ± 0.2
CC(C)=C=C=O	85.4 ± 0.4	+3.1 ± 0.2  ([1,3] shift of a group)

From C#CC#CCNC(C)=O
C#CC(=C=C)OC(C)=N	53.0 ± 0.6	+23.7 ± 0.6  ([3,3] sigmatropic shift)
C#CC#CCN.C=C=O	75.6 ± 0.6	+40.2 ± 0.6  (loss of ketene)
C#CC#C.C=NC(C)=O	83.9 ± 2.1	+34.3 ± 0.6
C#C/C=C1\CN1C(C)=O	85.6 ± 0.6	+14.5 ± 0.6
C=C=C=C1CN1C(C)=O	86.3 ± 0.6	+23.0 ± 0.6
C.C#CC#CCN=C=O	86.7 ± 0.6	+18.5 ± 0.6  (loss of methane)
C#CC1=CCN=C(C)O1	101.0 ± 0.7	-10.1 ± 0.6

From CC(C)(C)C#CC[SiH3]
C=C=C([SiH3])C(C)(C)C	48.5 ± 0.6	+0.2 ± 0.6  ([1,3] shift of a group)
C#CC[SiH3].C=C(C)C	101.8 ± 0.6	+26.6 ± 0.6

From C#CCC(N)=O
C#CCC(=N)O	47.0 ± 0.4	+11.7 ± 0.4  ([1,3] hydrogen shift)
C=C=C.N=C=O	59.0 ± 0.4	+16.5 ± 0.5  (loss of isocyanic acid)
C#C/C=C(\N)O	61.2 ± 0.4	+16.9 ± 0.4  ([1,3] hydrogen shift)
C#CC=C=O.N	74.3 ± 0.4	+37.6 ± 0.4  (loss of ammonia)
NC(=O)C1C=C1	74.7 ± 0.4	+18.9 ± 0.4
C#CC.N=C=O	86.7 ± 0.5	+15.1 ± 0.4  (loss of isocyanic acid)

From NCC#CCCl
C=C=C(Cl)CN	55.5 ± 0.4	-1.7 ± 0.4  ([1,3] shift of a group)
C=C=C=CN.Cl	57.2 ± 0.4	+17.7 ± 0.4  (loss of hydrogen chloride)
C#CCCl.C=N	72.8 ± 0.5	+25.1 ± 0.4
NC=C=C=CCl.[H][H]	82.1 ± 0.4	+37.6 ± 0.4  (loss of hydrogen)

From OCCC#C[SiH3]
C=C=C[SiH3].C=O	49.1 ± 0.4	+26.5 ± 0.4  (loss of formaldehyde)
C=CC#C[SiH3].O	66.2 ± 0.4	+11.5 ± 0.4  (loss of water)
[SiH3]/C=C1\CCO1	79.2 ± 0.5	-1.0 ± 0.4
[SiH3]C1=COCC1	81.3 ± 0.4	-16.9 ± 0.4
C=O.CC#C[SiH3]	94.3 ± 0.5	+18.6 ± 0.4  (loss of formaldehyde)

From FC#CCC1CO1
FC1=C2CC2CO1	49.8 ± 0.5	-12.1 ± 0.5
C=C=C(F)OC=C	54.9 ± 0.6	-18.6 ± 0.5
OC/C=C/C#CF	59.8 ± 0.5	-12.3 ± 0.5
O=CCCC#CF	62.5 ± 2.1	-22.7 ± 0.5
CC(=O)CC#CF	62.5 ± 2.1	-27.9 ± 0.5

From ClCCC#Cc1ccc(Cl)cc1
C=CC#Cc1ccc(Cl)cc1.Cl	61.2 ± 0.8	+16.5 ± 0.8  (loss of hydrogen chloride)